Loss of dimethylamine, calculated reaction energy (gas phase, electronic energies; products apart; closed-shell steps only; machine-learned potential, ±0.03 eV)

(reaction energy; eV)
CN(C)C1C=NCC1 | C1=CN=CC1.CNC | 0.72
CN(C)[C@@H]1CC[C@H]1B(O)O | CNC.OB(O)C1=CCC1 | 0.99
CN(C)C1CCC1 | C1=CCC1.CNC | 1.19
C[C@@H](N)/C=C/[C@](N)(F)N(C)C | CC(N)/C=C/C(=N)F.CNC | 0.71